Calculated reaction energies (gas phase, electronic energies; reactants and products apart; machine-learned potential)

From CC(C)=COCO
  C=O.CC(C)C=O   ΔE 9.1 ± 0.3 kcal/mol
  C=O.CC(C)=CO   ΔE 16.3 ± 0.3 kcal/mol
  CC(C)(C=O)CO   ΔE -13.0 ± 0.3 kcal/mol
  C=C(C)COCO   ΔE 3.7 ± 0.3 kcal/mol
  C=C(C)C.O=CO   ΔE -9.2 ± 0.3 kcal/mol

* * *

From O[C@](Cl)(Br)[C@@H]1NO1
  O[C@@]1(Cl)O[C@H]1NBr   ΔE -14.3 ± 0.5 kcal/mol
  Br.O=C(Cl)C1NO1   ΔE 4.8 ± 0.5 kcal/mol
  Cl.O=C(Br)C1NO1   ΔE 3.8 ± 0.5 kcal/mol
  NC(=O)C(O)(Cl)Br   ΔE -70.5 ± 0.5 kcal/mol
  O[C@@]1(Cl)N[C@@H]1OBr   ΔE 4.3 ± 0.5 kcal/mol
  [O-]/[NH+]=C\C(O)(Cl)Br   ΔE -3.5 ± 0.5 kcal/mol
  Br.O/C(Cl)=C1\NO1   ΔE 34.4 ± 0.5 kcal/mol
  O[C@]1(Br)NO[C@@H]1Cl   ΔE -1.8 ± 0.5 kcal/mol

* * *

From C=C(C)/C(Cl)=N/N
  C=C(C)[C]N=N.Cl   ΔE 46.5 ± 0.5 kcal/mol

* * *

From CC(=C=N)SS.OCC(F)CS
  C/C(SS)=C(/N)SCC(F)CO   ΔE -31.8 ± 0.8 kcal/mol
  C[C@H](SS)C(=N)SC[C@H](F)CO   ΔE -34.8 ± 0.8 kcal/mol
  C[C@](C=N)(OC[C@@H](F)CS)SS   ΔE -18.4 ± 0.8 kcal/mol

* * *

From CCC(Cl)=C=O.OCSC(O)F
  CC/C(Cl)=C(/O)OC(F)SCO   ΔE -16.3 ± 0.8 kcal/mol

* * *

From CCN(CC)CC1(C)CN1
  [CH2-]/[NH+]=C(\C)CN(CC)CC   ΔE 18.5 ± 0.7 kcal/mol
  C=C(CN)CN(CC)CC   ΔE -8.1 ± 0.7 kcal/mol
  C=C.CCNCC1(C)CN1   ΔE 19.6 ± 0.7 kcal/mol
  C.CCN(CC)CC1=NC1   ΔE 27.2 ± 0.7 kcal/mol